Calculated reactions, lowest barriers found (gas phase, electronic energies; reactants and products apart; closed-shell steps only; ±4 kJ/mol)

reactant: C/N=C(\Cl)OC.CC(N)(F)CCl
product: CN[C@@](Cl)(N[C@@](C)(F)CCl)OC
barrier: 241 kJ/mol
reaction energy: -23 kJ/mol

reactant: C/N=C(\Cl)OC.CC(N)(F)CCl
product: C/N=C(\Cl)[C@@H](Cl)[C@](C)(N)F.CO
barrier: 383 kJ/mol
reaction energy: 15 kJ/mol